Calculated reactions, lowest barriers found (gas phase, no zero-point energy; reactants and products apart; closed-shell steps only; from a machine-learned potential)

Start: NC[C@@]12COC=C[C@@H]1CC2=O
  C=C1O[C@@H]2C=C[C@@]1(CN)CO2   activation energy 44 ± 1 kcal/mol, reaction energy +6 ± 1 kcal/mol
  C=C(CN)C(=O)C/C=C/C=O   activation energy 51 ± 1 kcal/mol, reaction energy +1 ± 1 kcal/mol
  C=N.OC1=C2COC=CC2C1   activation energy 53 ± 1 kcal/mol, reaction energy +44 ± 1 kcal/mol
  O=C1C[C@H]2C[C@@H]3NC[C@]12CO3   activation energy 77 ± 1 kcal/mol, reaction energy 0 ± 1 kcal/mol
  NC[C@@]12COC=C[C@@H]1C=C2O   activation energy 85 ± 1 kcal/mol, reaction energy +14 ± 1 kcal/mol
  NC[C@@]12COC=C[C@@H]1[C@H]2C=O   activation energy 86 ± 1 kcal/mol, reaction energy +8 ± 1 kcal/mol
  C=N.O=C1C[C@H]2C=COC[C@@H]12   activation energy 101 ± 1 kcal/mol, reaction energy +25 ± 1 kcal/mol

* * *

Start: C=C=CC1(C)NNCO1
  C=C=C=C(C)NNCO   activation energy 71 ± 1 kcal/mol, reaction energy +17 ± 1 kcal/mol

* * *

Start: C=C(C)PC(=C)O[SiH2]CC
  C=C(O[SiH2]CC)P1CC1C   activation energy 53 ± 1 kcal/mol, reaction energy -5 ± 1 kcal/mol
  C=C(C)P1CC1O[SiH2]CC   activation energy 57 ± 2 kcal/mol, reaction energy +2 ± 1 kcal/mol
  C=C(O[SiH2]CC)P=C(C)C   activation energy 58 ± 1 kcal/mol, reaction energy -2 ± 1 kcal/mol
  CC[SiH2]OC1CCC(C)=P1   activation energy 60 ± 2 kcal/mol, reaction energy -19 ± 1 kcal/mol
  C=C=PC(=C)C.CC[SiH2]O   activation energy 62 ± 1 kcal/mol, reaction energy +20 ± 1 kcal/mol
  C#CO[SiH2]CC.CC(C)=P   activation energy 73 ± 1 kcal/mol, reaction energy +45 ± 1 kcal/mol
  C#CPC(=C)C.CC[SiH2]O   activation energy 82 ± 1 kcal/mol, reaction energy +26 ± 1 kcal/mol

* * *

Start: CCNP
  C.C=[NH+][PH-]   activation energy 76 ± 1 kcal/mol, reaction energy +35 ± 1 kcal/mol
  C=C.NP   activation energy 78 ± 1 kcal/mol, reaction energy +20 ± 1 kcal/mol

* * *

Start: CC[C@@H]1C[C@H](C)OP(N)C1
  CC[C@@H](CP=N)C[C@H](C)O   activation energy 54 ± 1 kcal/mol, reaction energy +42 ± 1 kcal/mol
  C=CCC(CC)CP(N)O   activation energy 67 ± 1 kcal/mol, reaction energy +15 ± 1 kcal/mol
  C/C=C/C(CC)CP(N)O   activation energy 74 ± 1 kcal/mol, reaction energy +13 ± 1 kcal/mol
  CCC(CPN)CC(C)=O   activation energy 79 ± 1 kcal/mol, reaction energy +27 ± 1 kcal/mol
  CC[C@@H](C)C[C@H](C)OP=N   activation energy 88 ± 1 kcal/mol, reaction energy +18 ± 1 kcal/mol
  C[C@@H]1CCP(N)O[C@@H](C)C1   activation energy 113 ± 1 kcal/mol, reaction energy +4 ± 1 kcal/mol

* * *

Start: C/N=C(\C)OCS
  C/[NH+]=C(\C)OC[S-]   activation energy 14 ± 1 kcal/mol, reaction energy +13 ± 1 kcal/mol
  C/N=C(\C)O.C=S   activation energy 49 ± 1 kcal/mol, reaction energy +18 ± 1 kcal/mol
  CC(=O)N(C)CS   activation energy 52 ± 1 kcal/mol, reaction energy -18 ± 1 kcal/mol
  CC1OCSN1C   activation energy 76 ± 2 kcal/mol, reaction energy +9 ± 1 kcal/mol

* * *

Start: CSC(O)(Cl)C1CCCC1
  CSC(=O)C1CCCC1.Cl   activation energy 20 ± 1 kcal/mol, reaction energy -2 ± 1 kcal/mol
  CSC(O)=C1CCCC1.Cl   activation energy 43 ± 1 kcal/mol, reaction energy +16 ± 1 kcal/mol
  CS.O=C(Cl)C1CCCC1   activation energy 43 ± 1 kcal/mol, reaction energy +5 ± 1 kcal/mol
  CC(O)(SCl)C1CCCC1   activation energy 50 ± 1 kcal/mol, reaction energy +3 ± 1 kcal/mol
  CS.OC(Cl)=C1CCCC1   activation energy 69 ± 2 kcal/mol, reaction energy +22 ± 1 kcal/mol
  CSC(Cl)=C1CCCC1.O   activation energy 73 ± 1 kcal/mol, reaction energy +12 ± 1 kcal/mol

* * *

Start: CNC(=O)[C@@H]1C[C@]1(C)F
  C/N=C(/O)[C@@H]1C[C@]1(C)F   activation energy 49 ± 1 kcal/mol, reaction energy +15 ± 1 kcal/mol
  CNC(=O)/C=C(/C)CF   activation energy 61 ± 1 kcal/mol, reaction energy -7 ± 1 kcal/mol
  CN/C(O)=C1/CC1(C)F   activation energy 64 ± 1 kcal/mol, reaction energy +35 ± 1 kcal/mol
  C=C1CC1C(=O)NC.F   activation energy 65 ± 1 kcal/mol, reaction energy +25 ± 1 kcal/mol
  C=C(F)C/C=C(/O)NC   activation energy 68 ± 1 kcal/mol, reaction energy +19 ± 1 kcal/mol
  CNC(=O)C1C=C1C.F   activation energy 73 ± 1 kcal/mol, reaction energy +34 ± 1 kcal/mol
  COC(=N)[C@@H]1C[C@]1(C)F   activation energy 74 ± 1 kcal/mol, reaction energy +18 ± 1 kcal/mol
  CC1(F)CC1.CN=C=O   activation energy 81 ± 1 kcal/mol, reaction energy +19 ± 1 kcal/mol

* * *

Start: CC(NN)OF.CCS/C=C/Cl
  CCSC[C@@H](Cl)N(N)[C@@H](C)OF   activation energy 52 ± 1 kcal/mol, reaction energy -20 ± 1 kcal/mol

* * *

Start: C=C(CC=O)C(Cl)C=N
  C#N.C/C(=C\Cl)CC=O   activation energy 46 ± 1 kcal/mol, reaction energy +7 ± 1 kcal/mol
  C=C(/C=C\O)C(Cl)C=N   activation energy 53 ± 1 kcal/mol, reaction energy +2 ± 1 kcal/mol
  C=C(/C=C/O)C(Cl)C=N   activation energy 66 ± 1 kcal/mol, reaction energy +6 ± 1 kcal/mol
  N=C[C@@H](Cl)[C@H]1C=COC1   activation energy 69 ± 1 kcal/mol, reaction energy -1 ± 1 kcal/mol
  O=CC[C@@H]1CN=C[C@H]1Cl   activation energy 87 ± 1 kcal/mol, reaction energy -15 ± 1 kcal/mol
  C#N.C=C(CCl)CC=O   activation energy 98 ± 1 kcal/mol, reaction energy +8 ± 1 kcal/mol

* * *

Start: CC1S/C1=N/Cl.CNCCP
  CC(S)/C(=N\Cl)N(C)CCP   activation energy 12 ± 1 kcal/mol, reaction energy -30 ± 1 kcal/mol
  CC([S-])/C(=N\Cl)[NH+](C)CCP   activation energy 16 ± 1 kcal/mol, reaction energy +5 ± 1 kcal/mol

* * *

Start: C#CCC(C)C(C)C
  C=C=C.C=CC(C)C   activation energy 61 ± 1 kcal/mol, reaction energy +24 ± 1 kcal/mol
  C=C1C[C@@H](C)[C@H](C)C1   activation energy 80 ± 1 kcal/mol, reaction energy -30 ± 1 kcal/mol
  C#C.C=C(C)C(C)C   activation energy 110 ± 1 kcal/mol, reaction energy +26 ± 1 kcal/mol